Calculated reaction energies (electronic energies, gas phase; relative to separate molecules; from a machine-learned potential, ±0.8 kcal/mol)

reactant: C[C@]12C[C@H]1[CH:3]=[CH:2]2.N=C1CC1[OH:1]
product: C[C@]12C[C@H]1[C@H:3]([O:1][C@H]1CC1=N)[CH2:2]2
bonds: broken O1–H4; formed O1–C3, H4–C2
reaction energy: -31.3 kcal/mol